Loss of hydrogen sulfide: 6 computed examples (gas phase, electronic energies; products apart; closed-shell steps only; from a machine-learned potential)

(barrier, reaction energy; kcal/mol)
C[C@@H](C[C@H](P)CS)[C@@](N)(P)S>>C[C@@H](C[C@H](P)CS)C(N)=P.S  39 ± 1  +11 ± 1
CC(C)[C@@H](S)[C@H](O)Cl>>CC(C)/C=C(/O)Cl.S  79 ± 2  +23 ± 1
C[C@@H](C[C@H](P)CS)[C@@](N)(P)S>>C=C(P)C[C@H](C)[C@@](N)(P)S.S  74 ± 1  +18 ± 1
O=C1CCC(S)C1>>O=C1CC=CC1.S  72 ± 1  +20 ± 1
CN(O)C(=O)CCS>>C=CC(=O)N(C)O.S  72 ± 1  +20 ± 1
C=C(CC)C(C)(C)S>>C=C(C)C(=C)CC.S  66 ± 2  +17 ± 1